Easiest reactions found, calculated (gas phase, electronic energies; reactants and products apart; closed-shell steps only; from a machine-learned potential)

**CN/C(=C/N)C(C)C**

| product | barrier (kcal/mol) | reaction energy (kcal/mol) |
|---|---|---|
| C/N=C(/CN)C(C)C | 62.0 ± 0.6 | -2.8 ± 0.6 |
| C[NH2+]/C(=[C-]/N)C(C)C | 63.4 ± 0.6 | 58.7 ± 0.6 |
| C.C/C=C(/C=N)NC | 68.7 ± 0.6 | 12.6 ± 0.6 |
| CNC(C=N)C(C)C | 69.7 ± 0.6 | -1.0 ± 0.6 |
| C.C/C=C(\C=N)NC | 72.9 ± 0.6 | 9.7 ± 0.6 |

---

**N=C=C(N)N.NC=C=O**

| product | barrier (kcal/mol) | reaction energy (kcal/mol) |
|---|---|---|
| N=CC(=N)N.NC=C=O | 29.8 ± 0.6 | -29.3 ± 0.7 |
| N=C=C(N)NC(=O)CN | 31.2 ± 0.6 | -46.4 ± 0.6 |

---

**C=C(COC(C)(N)CC)OC**

| product | barrier (kcal/mol) | reaction energy (kcal/mol) |
|---|---|---|
| C=C(CO)OC.CCC(C)=N | 55.9 ± 0.8 | 13.8 ± 0.8 |
| C.C=C(COC(=N)CC)OC | 93.3 ± 0.8 | 8.6 ± 0.8 |
| C=C(COC(C)=N)OC.CC | 100.0 ± 0.8 | 12.5 ± 0.8 |

---

**CN(F)C(=O)F.NC(F)C1=CN1**

| product | barrier (kcal/mol) | reaction energy (kcal/mol) |
|---|---|---|
| CN(F)C(=O)N1C=C1C(N)F.F | 17.5 ± 0.8 | -8.0 ± 0.8 |
| CN(F)[C@](O)(F)N1C=C1[C@@H](N)F | 26.0 ± 0.8 | -9.2 ± 0.8 |
| CN(F)C(=O)NC(F)C1=CN1.F | 28.3 ± 0.8 | -10.6 ± 0.8 |

---

**CC(O)=C1COC1**

| product | barrier (kcal/mol) | reaction energy (kcal/mol) |
|---|---|---|
| C=C=C(C)O.C=O | 45.0 ± 2.0 | 20.8 ± 0.3 |
| CC(=O)C1=COC1.[H][H] | 57.3 ± 0.3 | 21.4 ± 0.3 |
| CC(=O)C1COC1 | 58.6 ± 0.3 | -11.9 ± 0.3 |
| C=C(O)C(=C)CO | 82.5 ± 0.3 | -14.3 ± 0.3 |
| C=C=C1COC1.O | 83.7 ± 0.3 | 30.1 ± 0.3 |

---

**CC1(N)N=N1**

| product | barrier (kcal/mol) | reaction energy (kcal/mol) |
|---|---|---|
| C[C]N.N#N | 21.1 ± 0.4 | -19.6 ± 0.4 |
| NC12CN1N2 | 72.8 ± 0.4 | 29.8 ± 0.4 |
| C=C1N=N1.N | 80.0 ± 0.4 | 37.5 ± 0.4 |